[1,4] hydrogen shift: 6 computed examples (electronic energies, gas phase; ±0.6 kcal/mol)

reaction energy, barrier in kcal/mol
[O-]CCC(Cl)C1CCC1>>OCC[C-](Cl)C1CCC1  +13.1  17.0
C=C(S)C(=N)C(C)(C)C>>C=C([S-])C(=[NH2+])C(C)(C)C  +8.3  13.9
O=C(O)C(Cl)CC[O-]>>[O-]/C(O)=C(/Cl)CCO  -16.8  2.1
O=C(O)CC(Cl)CC[O-]>>O=C(O)C[C-](Cl)CCO  +13.4  17.3
C=C1CC(N)[SiH2]C1=C=CSC>>C=[S+][CH-]/C=C1\[SiH2]C(N)CC1=C  +17.2  41.1
N#CCC(Cl)CC[O-]>>N#CC[C-](Cl)CCO  +13.9  19.7